Computed reactions, easiest found (gas phase, electronic energies; reactants and products apart; closed-shell steps only; from a machine-learned potential)

Start: COCC#CC(F)F

| product | barrier (kcal/mol) | reaction energy (kcal/mol) | kind |
|---|---|---|---|
| C=C=CC(F)F.C=O | 47.9 ± 0.6 | 2.9 ± 0.6 | loss of formaldehyde |
| COCC(F)=C=CF | 66.3 ± 0.6 | 8.2 ± 0.6 | [1,3] shift of a group |
| COC=C=C=CF.F | 76.7 ± 0.6 | 21.0 ± 0.6 | loss of hydrogen fluoride |

---

Start: CC/N=C/C(C)N(C)O

| product | barrier (kcal/mol) | reaction energy (kcal/mol) | kind |
|---|---|---|---|
| C/C=C\NCC.CN=O | 44.5 ± 0.6 | 27.7 ± 0.6 |  |
| CC/N=C/C(C)=N/C.O | 58.7 ± 0.6 | -27.6 ± 0.6 | loss of water |
| C=NC(C)/C=N/CC.O | 59.7 ± 0.6 | -20.1 ± 0.6 | loss of water |
| C/C=N/C.CC/N=C/O | 67.1 ± 2.1 | -24.1 ± 0.6 |  |
| CCN/C=C(\C)N(C)O | 69.8 ± 0.6 | 5.8 ± 0.6 | [1,3] hydrogen shift |

---

Start: C1CSP1.CCNC12N=[PH]1N2

| product | barrier (kcal/mol) | reaction energy (kcal/mol) | kind |
|---|---|---|---|
| CCNC1(P2CCS2)[N-]P[NH2+]1 | 51.5 ± 0.8 | 21.3 ± 0.8 |  |
| CCNC12N=[PH]1N2PSCC | 65.8 ± 0.8 | -25.1 ± 0.8 |  |

---

Start: C=C[C@@](CC)(CCl)[C@H](C)F

| product | barrier (kcal/mol) | reaction energy (kcal/mol) | kind |
|---|---|---|---|
| C/C=C(\CCl)C(C)F.C=C | 58.1 ± 0.7 | 23.3 ± 0.7 | loss of ethylene |
| C=CC(C=C)(CC)CCl.F | 59.5 ± 0.7 | 16.4 ± 0.7 | loss of hydrogen fluoride |
| C/C=C(\CC)CCl.C=CF | 60.2 ± 0.7 | 24.5 ± 0.7 |  |
| C=CC[C@](Cl)(CC)[C@H](C)F | 63.0 ± 0.7 | -2.8 ± 0.7 |  |
| CC[C@@]1(CCl)CCC[C@@H]1F | 102.8 ± 0.7 | -17.9 ± 0.7 |  |
| CC(F)C1(CCl)CCCC1 | 105.1 ± 0.7 | -17.8 ± 0.7 |  |
| C=C.CC/C(=C\Cl)C(C)F | 118.6 ± 0.7 | 24.5 ± 0.7 | loss of ethylene |